Lowest calculated barriers found (electronic energies, gas phase; reactants and products apart; closed-shell steps only; machine-learned potential)

# CN1[SiH2]OC=N/C1=C\Cl
- C/N=C1/N=CO[SiH2]C1Cl: barrier 243 ± 3 kJ/mol; ΔE = 60 ± 3 kJ/mol  ([1,3] shift of a group)
- [C-]#[N+]/C(=C\Cl)N(C)[SiH2]O: barrier 255 ± 3 kJ/mol; ΔE = 68 ± 3 kJ/mol
- C=N/C(=C\Cl)N(C)[SiH]=O: barrier 265 ± 3 kJ/mol; ΔE = 101 ± 3 kJ/mol
- CN1[SiH-]OC=[N+]=C1CCl: barrier 274 ± 3 kJ/mol; ΔE = 82 ± 3 kJ/mol  ([1,4] hydrogen shift)

* * *

# C=CC/C(C)=C/CC
- C/C=C\[C@]1(C)C[C@@H]1C: barrier 243 ± 1 kJ/mol; ΔE = 21 ± 1 kJ/mol
- CC[C@H]1C[C@@H]2C[C@]12C: barrier 267 ± 8 kJ/mol; ΔE = 41 ± 1 kJ/mol
- C=C1CCCC1CC: barrier 282 ± 8 kJ/mol; ΔE = -67 ± 1 kJ/mol
- C#C.C=C(C)CCC: barrier 297 ± 1 kJ/mol; ΔE = 160 ± 1 kJ/mol  (loss of acetylene)

* * *

# C[C@H]1C=C[C@@]1(C)OCN
- C/C=C\C=C(/C)OCN: barrier 160 ± 3 kJ/mol; ΔE = -65 ± 3 kJ/mol  (ring opening)
- C=N.C[C@H]1C=C[C@@]1(C)O: barrier 241 ± 3 kJ/mol; ΔE = 68 ± 3 kJ/mol

* * *

# COC(C)(S)CCC=O
- CO[C@]1(C)CC[C@@H](O)S1: barrier 154 ± 3 kJ/mol; ΔE = -48 ± 3 kJ/mol
- CC(=S)CCC=O.CO: barrier 158 ± 3 kJ/mol; ΔE = 56 ± 3 kJ/mol  (loss of methanol)
- CO/C(C)=C\CC=O.S: barrier 217 ± 3 kJ/mol; ΔE = 84 ± 3 kJ/mol  (loss of hydrogen sulfide)
- C=C(CCC=O)OC.S: barrier 218 ± 3 kJ/mol; ΔE = 73 ± 3 kJ/mol  (loss of hydrogen sulfide)
- CO/C(C)=C/CC=O.S: barrier 240 ± 3 kJ/mol; ΔE = 76 ± 3 kJ/mol  (loss of hydrogen sulfide)
- C=C(S)CCC=O.CO: barrier 277 ± 3 kJ/mol; ΔE = 78 ± 3 kJ/mol  (loss of methanol)
- CC(=O)CCC=O.CS: barrier 308 ± 3 kJ/mol; ΔE = -6 ± 3 kJ/mol  (loss of methanethiol)

* * *

# C[C@H](F)OC[C@@H](N)O
- CC(F)OCC=O.N: barrier 184 ± 2 kJ/mol; ΔE = 61 ± 2 kJ/mol  (loss of ammonia)
- CC(F)OCC=N.O: barrier 253 ± 2 kJ/mol; ΔE = 66 ± 2 kJ/mol  (loss of water)
- COC(C)F.NC=O: barrier 344 ± 3 kJ/mol; ΔE = 13 ± 2 kJ/mol

* * *

# C=NC(=N)NC.F[C@H]1S[C@H]1Cl
- C=NC(=N)N(C)[C@H](F)[C@@H](S)Cl: barrier 167 ± 3 kJ/mol; ΔE = -84 ± 3 kJ/mol
- CN/C(N)=N/C[C@@]1(Cl)S[C@@H]1F: barrier 179 ± 3 kJ/mol; ΔE = -123 ± 3 kJ/mol  (addition)
- CN/C(N)=N/C[C@]1(F)S[C@H]1Cl: barrier 189 ± 3 kJ/mol; ΔE = -126 ± 3 kJ/mol  (addition)